Isomers, calculated energies in kcal/mol (gas phase, no zero-point energy; best shapes found; from a machine-learned potential)

CC1=NCCC(C(N)N)=C1 < CC1=CC(C(N)N)CC=N1 < CC1=CC(C(N)N)=CCN1 < C=N/C(C)=C\C(=C)C(N)N
0.0, 2.2 ± 0.7, 2.8 ± 0.7, 25.4 ± 0.7

---

CC1(Br)OCC=NC1=O < C[C@]1(Br)O[C@@H]1CN=C=O < C[C@]1(Br)O[C@@H]2CN2C1=O < O=C1[C@@H](CBr)O[C@@H]2CN12 < C[C@@](Br)(C=O)O[C@@H]1C=N1 < CC(O)(Br)C(=O)N1C=C1
0.0, 8.8 ± 0.6, 15.0 ± 0.6, 19.3 ± 0.6, 45.9 ± 0.6, 58.8 ± 0.6

---

CCN(C)[C@H]1OC[C@@H](C)O1 < C/C=N/[C@@H](C)OC[C@@H](C)O < CCN1O[C@H](C)CO[C@@H]1C < C=COCC(C)ONCC < C[C]N(CC)OC(C)CO
0.0, 2.9 ± 0.7, 29.1 ± 0.7, 47.4 ± 0.7, 69.1 ± 0.7

---

C#CC1(C)CN=CSN1 < CC12C=C[S+]([CH-]N=C1)N2 < C=NC1C=C=C(C)NS1
0.0, 13.5 ± 0.6, 22.6 ± 0.6

---

C/C=C1/CC(C)=C(C)O1 < C/C=C1/CC(C)=CCO1 < C=CC(=O)CC1(C)CC1 < C/C=C1/C[C@]2(C)C[C@@H]2O1 < CCC(=O)CC1(C)C=C1 < CC=C=C[C@]1(C)C[C@@H]1O
0.0, 6.6 ± 0.4, 14.4 ± 0.4, 15.2 ± 0.4, 39.5 ± 0.4, 40.5 ± 0.4

---

C[C@]1(F)N=CCO[C@@H]1N < CC(F)/N=C\COC=N < CC(F)(C=N)/N=C\CO
0.0, 11.8 ± 0.6, 16.6 ± 0.6

---

CC(C)C(N)(O)CBr < CC(C)C(N)(Br)CO < C[C@H](Br)[C@@](C)(N)CO
0.0, 0.5 ± 0.6, 5.1 ± 0.6

---

CC1=CCCC=C1C < CC1=CC=CCC1C < CC1=C(C)CCC=C1 < CC1=CC[C@H]2C[C@@]12C < CC1=C[C@H]2C[C@H]2[C@H]1C < C[C@H]1[C@@H]2C=CC[C@]12C
0.0, 0.3 ± 0.3, 0.6 ± 0.3, 10.8 ± 0.3, 12.5 ± 0.3, 13.8 ± 0.3

---

CC/C(C)=C/C(N)=O < CC/C(C)=C(\N)C=O < CC[C@]1(C)[C@@H]2O[C@@]21N
0.0, 15.4 ± 0.6, 72.8 ± 0.6

---

CB1C=CC(O)C1=O < C/[B-](C#[O+])=C\C=C/O < C#C/C(O)=C(\O)BC < C#CC(O)C(=O)BC
0.0, 6.4 ± 0.6, 37.9 ± 0.6, 43.4 ± 0.6